Calculated reactions, lowest barriers found (electronic energies, gas phase; products apart; ±0.6 kcal/mol)

**CC1NC(=O)C=C1Cl**
* CC1N=C(O)C=C1Cl, barrier 52.0 kcal/mol, reaction energy +10.3 kcal/mol  ([1,3] hydrogen shift)
* CC1(Cl)C=CC(=O)N1, barrier 52.4 kcal/mol, reaction energy -1.2 kcal/mol
* CC1=CC(=O)NC1Cl, barrier 62.1 kcal/mol, reaction energy -2.5 kcal/mol
* CC1NC(O)=C=C1Cl, barrier 74.8 kcal/mol, reaction energy +53.5 kcal/mol  ([1,3] hydrogen shift)
* C=C/C(Cl)=C\C(N)=O, barrier 84.2 kcal/mol, reaction energy +14.1 kcal/mol
* C=C/C(Cl)=C\C(=N)O, barrier 87.0 kcal/mol, reaction energy +26.3 kcal/mol
* C=C(Cl)C(C)N=C=O, barrier 90.7 kcal/mol, reaction energy +14.8 kcal/mol
* Cc1[nH]c(O)cc1Cl, barrier 104.2 kcal/mol, reaction energy +9.6 kcal/mol  ([1,5] hydrogen shift)
* C.O=C1C=C(Cl)C=N1, barrier 104.7 kcal/mol, reaction energy +35.4 kcal/mol  (loss of methane)